Lowest calculated barriers found (gas phase, no zero-point energy; reactants and products apart; machine-learned potential)

reaction, barrier, reaction energy (kJ/mol)
C=C(CN)P(C)O>>C/C(CN)=[P+](/C)[O-]  208 ± 2  +9 ± 2
C=C(CN)P(C)O>>C=CCN.CP=O  278 ± 2  +98 ± 2
C=C(CN)P(C)O>>C=PC(=C)CN.O  285 ± 2  +146 ± 2
C=C(CN)P(C)O>>C.C=C(CN)P=O  291 ± 2  +65 ± 2
C=C(CN)P(C)O>>C=P(O)=C(C)CN  302 ± 2  +155 ± 2
C=C(CN)P(C)O>>CP(O)C1(C)CN1  319 ± 2  +24 ± 2
C=C(CN)P(C)O>>C=CP(C)O.C=N  324 ± 9  +99 ± 2
C=NOCC=S.CC[SiH](C)S>>C=NOC[CH-][SH+]S[SiH](C)CC  143 ± 3  +83 ± 3
C=NOCC=S.CC[SiH](C)S>>C=NOC/C=[S+]/[SiH](C)[S-].CC  220 ± 3  +21 ± 3
C=NOCC=S.CC[SiH](C)S>>C=N.CC[Si](C)(S)OCC=S  257 ± 3  -268 ± 3